Isomers, calculated energies in kcal/mol (electronic energies, gas phase; best shapes found; ±0.8 kcal/mol)

C#CC[C@H]1S[C@@H]1C  0
C#C/C=C/C(C)S  2
C#CC/C(S)=C/C  3
C#CC/C=C(/C)S  3
C=C=CS/C=C/C  5

---

COCC1(O)NC(=O)CC1=O  0
COCC(=O)C(=O)CC(N)=O  9
COCC1(O)OC(N)=CC1=O  11
COCC(=O)/C(O)=C\C(N)=O  16
COCC1(O)OC(=N)CC1=O  17
COCC(=O)C(=O)CC(=N)O  22